[R]C1=CC(=O)NC1=O with hydrogen cyanide (addition): computed barriers against R (gas phase, electronic energies; relative to separate molecules; closed-shell steps only; lowest routes found; ±0.8 kcal/mol)

R = cyano: C#N.N#CC1=CC(=O)NC1=O → N#CC1=C=C(OC=N)NC1=O

barrier, kcal/mol
C#N.N#CC1=CC(=O)NC1=O → N#CC1=C=C(OC=N)NC1=O: 62
C#N.O=C1C=C(CCl)C(=O)N1 → N=COC1=C=C(CCl)C(=O)N1: 65
C#N.CC(C)C1=CC(=O)NC1=O → CC(C)C1=C=C(OC=N)NC1=O: 66
C#CCC1=CC(=O)NC1=O.C#N → C#CCC1=C=C(OC=N)NC1=O: 67
C#N.C[Si](C)(C)C1=CC(=O)NC1=O → C[Si](C)(C)C1=C=C(OC=N)NC1=O: 67